Lowest calculated barriers found (gas phase, no zero-point energy; reactants and products apart; closed-shell steps only; machine-learned potential)

# CC(=O)[O+]=C1C=CC(=O)C=C1
1. O=C1C=CC(=[O+]C2CO2)C=C1; barrier 93 ± 2 kcal/mol, reaction energy 35 ± 1 kcal/mol


# C[C@H]1CSC(Cl)=C2COC[C@H]21
1. C=CC.S=C(Cl)C1=CCOC1; barrier 50 ± 1 kcal/mol, reaction energy 38 ± 1 kcal/mol  (retro-[4+2] cycloaddition)
2. C=C1C(CO)=C(Cl)SCC1C; barrier 79 ± 1 kcal/mol, reaction energy 5 ± 1 kcal/mol
3. CC(C)C1=C(C(=S)Cl)COC1; barrier 85 ± 2 kcal/mol, reaction energy 12 ± 1 kcal/mol
4. C/C=C/SC(Cl)C1=CCOC1; barrier 86 ± 1 kcal/mol, reaction energy 23 ± 1 kcal/mol
5. C=C[C@@H]1COC[C@@]1(C)C(=S)Cl; barrier 96 ± 1 kcal/mol, reaction energy 18 ± 1 kcal/mol
6. C=C(C)[C@@H]1COC[C@@H]1C(=S)Cl; barrier 104 ± 2 kcal/mol, reaction energy 17 ± 1 kcal/mol


# COC(=C=CC[SiH2]C)CO
1. COC1(/C=C\C[SiH2]C)CO1; barrier 45 ± 1 kcal/mol, reaction energy -4 ± 1 kcal/mol
2. C=O.C[SiH2]CCC#CCO; barrier 51 ± 1 kcal/mol, reaction energy 16 ± 1 kcal/mol  (loss of formaldehyde)
3. C=O.COC#CCC[SiH2]C; barrier 56 ± 1 kcal/mol, reaction energy 32 ± 1 kcal/mol  (loss of formaldehyde)
4. C[SiH2]C/C=C(/C)C(=O)CO; barrier 66 ± 1 kcal/mol, reaction energy -39 ± 1 kcal/mol  ([1,3] shift of a group)
5. COC1=CC(C[SiH2]C)OC1; barrier 87 ± 1 kcal/mol, reaction energy -22 ± 1 kcal/mol


# CC1(CS)NN1
1. CNC(=N)CS; barrier 58 ± 2 kcal/mol, reaction energy -34 ± 1 kcal/mol
2. C/C(=C/S)NN; barrier 65 ± 1 kcal/mol, reaction energy -6 ± 1 kcal/mol


# NOC(F)CCS
1. F.NO/C=C/CS; barrier 52 ± 1 kcal/mol, reaction energy 21 ± 1 kcal/mol  (loss of hydrogen fluoride)
2. C=CC(F)ON.S; barrier 79 ± 1 kcal/mol, reaction energy 23 ± 1 kcal/mol  (loss of hydrogen sulfide)
3. F/C=C/CS.NO; barrier 80 ± 1 kcal/mol, reaction energy 27 ± 1 kcal/mol


# FC1=C2OCC1O2
1. O=C1OCC=C1F; barrier 4 ± 2 kcal/mol, reaction energy -139 ± 2 kcal/mol  (ring opening)
2. O=C1O[C@H]2C[C@@]12F; barrier 15 ± 2 kcal/mol, reaction energy -102 ± 2 kcal/mol  ([1,3] shift of a group)


# CPC=C=O.O=C(O)B1CC1
1. C/P=C/C(=O)OC(O)B1CC1; barrier 43 ± 1 kcal/mol, reaction energy -4 ± 1 kcal/mol  (addition)


# C[C@H]1O[C@@H](NN)[C@@H]2N[C@H]1O2
1. C[C@H](C=N)O[C@H](C=O)NN; barrier 42 ± 1 kcal/mol, reaction energy -6 ± 1 kcal/mol
2. C[C@H](C=O)O[C@H](C=N)NN; barrier 42 ± 1 kcal/mol, reaction energy -6 ± 1 kcal/mol
3. C[C@H]1OC(NN)=CO[C@@H]1N; barrier 81 ± 1 kcal/mol, reaction energy -15 ± 1 kcal/mol


# OC(S)C#CP
1. O.PC#CC=S; barrier 41 ± 1 kcal/mol, reaction energy 10 ± 1 kcal/mol  (loss of water)
2. O=CC#CP.S; barrier 46 ± 1 kcal/mol, reaction energy 12 ± 1 kcal/mol  (loss of hydrogen sulfide)
3. OC=C=C=P.S; barrier 52 ± 1 kcal/mol, reaction energy 18 ± 1 kcal/mol  (loss of hydrogen sulfide)
4. OC=C=C(P)S; barrier 55 ± 1 kcal/mol, reaction energy 0 ± 1 kcal/mol  ([1,3] shift of a group)
5. OC1S/C1=C/P; barrier 59 ± 1 kcal/mol, reaction energy -9 ± 1 kcal/mol


# C=NO/C(C)=C(/OC)C([SiH3])S
1. C#N.CO[C@H](C(C)=O)[C@@H]([SiH3])S; barrier 19 ± 1 kcal/mol, reaction energy -38 ± 1 kcal/mol  (loss of hydrogen cyanide)


# C=CC(F)Cl
1. F/C=C/CCl; barrier 51 ± 1 kcal/mol, reaction energy 1 ± 1 kcal/mol  ([1,3] shift of a group)
2. C=C=CF.Cl; barrier 65 ± 1 kcal/mol, reaction energy 34 ± 1 kcal/mol  (loss of hydrogen chloride)
3. F[C@H]1C[C@H]1Cl; barrier 65 ± 2 kcal/mol, reaction energy 13 ± 1 kcal/mol
4. FC/C=C/Cl; barrier 66 ± 1 kcal/mol, reaction energy 2 ± 1 kcal/mol  ([1,3] shift of a group)
5. F[C@H]1C[C@@H]1Cl; barrier 73 ± 2 kcal/mol, reaction energy 11 ± 1 kcal/mol
6. Cl.FC1C=C1; barrier 75 ± 1 kcal/mol, reaction energy 44 ± 1 kcal/mol  (loss of hydrogen chloride)
7. C=C(F)CCl; barrier 113 ± 1 kcal/mol, reaction energy -1 ± 1 kcal/mol


# C=CCC1=NNC1C
1. C=CC/C(=C\C)N=N; barrier 32 ± 1 kcal/mol, reaction energy -6 ± 1 kcal/mol  (ring opening)
2. C[C@H]1C[C@@]12N=N[C@H]2C; barrier 63 ± 1 kcal/mol, reaction energy 5 ± 1 kcal/mol
3. C=CCC1=[NH+][N-]C1C; barrier 69 ± 1 kcal/mol, reaction energy 28 ± 1 kcal/mol  ([1,2] hydrogen shift)
4. C=CCNC(C)C#N; barrier 84 ± 1 kcal/mol, reaction energy -35 ± 1 kcal/mol